Computed reactions, easiest found (gas phase, electronic energies; products apart; closed-shell steps only; from a machine-learned potential, ±3 kJ/mol)

CN[C@H](O)[C@](C)(O)NC
- C/N=C(/C)C(O)NC.O: activation energy 216 kJ/mol, ΔE = 81 kJ/mol
- C/N=C/C(C)(O)NC.O: activation energy 258 kJ/mol, ΔE = 47 kJ/mol
- C.CNC(=O)C(O)NC: activation energy 320 kJ/mol, ΔE = -25 kJ/mol
- CNC(C)O.CNC=O: activation energy 361 kJ/mol, ΔE = 20 kJ/mol

CNCC(C)(O)C(C)C
- CNCC(C)=C(C)C.O: activation energy 315 kJ/mol, ΔE = 68 kJ/mol
- C.CNCC(=O)C(C)C: activation energy 359 kJ/mol, ΔE = 36 kJ/mol
- C=C(O)CNC.CCC: activation energy 479 kJ/mol, ΔE = 102 kJ/mol
- CC(C)=C(C)O.CNC: activation energy 482 kJ/mol, ΔE = 99 kJ/mol

N/C=C(/SSN)C(=O)C(=O)Br
- N=C/C(SSN)=C(\O)C(=O)Br: activation energy 47 kJ/mol, ΔE = 40 kJ/mol
- NSSC1=CNC(O)(Br)C1=O: activation energy 198 kJ/mol, ΔE = 3 kJ/mol
- N[C@H]1NSS[C@@H]1C(=O)C(=O)Br: activation energy 291 kJ/mol, ΔE = 27 kJ/mol